[1,3] hydrogen shift: 15 computed examples (gas phase, no zero-point energy; closed-shell steps only)

(barrier, reaction energy; kcal/mol)
COC(=O)C(Br)CCN → CO/C(O)=C(\Br)CCN: 73.2 ± 0.6, 22.8 ± 0.6
CCCC(Br)S(C)(=O)=O → CCCC(Br)=S(C)(=O)O: 62.5 ± 0.6, 48.1 ± 0.6
CC(=O)OCCC(O)Br → C=C(O)OCCC(O)Br: 75.0 ± 0.6, 28.0 ± 0.6
CC(=C=O)C1=NCC1 → C=C(C=O)C1=NCC1: 73.5 ± 0.6, 2.6 ± 0.6
CCC(Br)C(=O)OC → CC/C(Br)=C(\O)OC: 74.3 ± 0.6, 28.7 ± 0.6
CC1=NCC(=C=S)O1 → Cc1ncc(C=S)o1: 67.9 ± 0.6, -25.9 ± 0.6
CC1=C(N)OCSC1 → CC1CSCOC1=N: 63.0 ± 0.6, -2.0 ± 0.6
CC1(N)OCC=C=C1O → CC1(N)OCC=CC1=O: 26.5 ± 0.6, -48.4 ± 0.6
C=C[C@@H](C[C@H](C=C)P(C)C)C(=O)O → C=CC(CC(C=C)P(C)C)=C(O)O: 75.1 ± 0.9, 17.1 ± 0.9
C=C=C1PCC1OC(C)=N → C=CC1=PCC1OC(C)=N: 76.3 ± 2.2, -16.5 ± 0.7
CC[C@@H]1CCS[C@H](C(=N)O)O1 → CCC1CCS/C(=C(\N)O)O1: 73.1 ± 0.8, 8.2 ± 0.8
CC[C@@H]1C[C@H]1/C=C/O → CC[C@@H]1C[C@H]1CC=O: 63.7 ± 0.3, -7.6 ± 0.3
NC(S)(OC[SiH3])C(=O)O → [NH3+]C([S-])(OC[SiH3])C(=O)O: 33.0 ± 0.6, 14.4 ± 0.6
[BH3-]/[NH+]=C/c1cccs1 → BNCc1cccs1: 27.1 ± 0.6, -26.3 ± 0.6
COCCCC(Br)NC(C)=O → C=C(O)NC(Br)CCCOC: 71.2 ± 0.8, 22.7 ± 0.8